Calculated reactions and barriers (electronic energies, gas phase; relative to separate molecules; machine-learned potential, ±4 kJ/mol)

Clc1nc(C#[CH:1])co1.OC(=S)N=[NH:2]>>O/C([S-])=N\[NH:2][CH:1]=C=C1C=[O+]C(Cl)=N1
formed C1–N2
barrier 83 kJ/mol   energy change +71 kJ/mol

Clc1nc(C#[CH:1])[cH:2]o1.OC(=S)[N:4]=[NH:3]>>OC(=S)[N:4]1[CH:1]=C=C2N=C(Cl)O[CH:2]2[NH:3]1
formed C1–N4, C2–N3
barrier 104 kJ/mol   energy change -51 kJ/mol